Calculated reaction energies (electronic energies, gas phase; reactants and products apart; closed-shell steps only; machine-learned potential)

From C=C1C=CC(=[S+]C)C=C1
→ C/[S+]=C1\C=C=C(C)C=C1: energy change 2.27 ± 0.09 eV  ([1,3] hydrogen shift)
→ C/[S+]=C1/C=CC2(C=C2)C1: energy change 2.09 ± 0.03 eV


From C[C@H]1[C@H](F)N1C=S
→ C=CC(F)/N=C\S: energy change -0.30 ± 0.02 eV
→ C[C@@H]1SC=N[C@H]1F: energy change -1.42 ± 0.02 eV  ([1,3] shift of a group)
→ C[C@@H]1N=CS[C@H]1F: energy change -1.38 ± 0.02 eV  ([1,3] shift of a group)
→ C/C=C(F)\N=C/S: energy change -0.56 ± 0.02 eV
→ C=CC(F)/N=C/S: energy change -0.41 ± 0.02 eV
→ CC(CF)N=C=S: energy change -1.28 ± 0.02 eV


From C[C@H]1C[C@@H](ON)S1
→ C=CON.CC=S: energy change 1.22 ± 0.02 eV  (retro-[2+2] cycloaddition)
→ CC(CC=O)SN: energy change -1.59 ± 0.02 eV
→ C=CCC(S)ON: energy change 0.26 ± 0.02 eV
→ C=CC.NOC=S: energy change 0.78 ± 0.02 eV  (retro-[2+2] cycloaddition)


From C=CO/C=C(\Cl)C(C)O
→ C#C.C[C@H](O)[C@@H](Cl)C=O: energy change 0.98 ± 0.03 eV  (loss of acetylene)
→ C[C@H](O)[C@]1(Cl)[CH-][O+]=CC1: energy change 0.98 ± 0.03 eV  (ring closure (ring of 5))
→ C=CO/C=C/C(C)=O.Cl: energy change -0.04 ± 0.03 eV  (loss of hydrogen chloride)
→ C=CO/C=C(\Cl)C=C.O: energy change 0.49 ± 0.03 eV  (loss of water)
→ C=CO/C=C\Cl.CC=O: energy change 0.70 ± 0.03 eV  (loss of acetaldehyde)
→ C.C=CO/C=C(\Cl)C=O: energy change 0.43 ± 0.03 eV  (loss of methane)


From C=COCC(=C)C1(Cl)OCO1
→ C=C(CCC=O)C1(Cl)OCO1: energy change -0.78 ± 0.03 eV  ([3,3] sigmatropic shift)
→ C=COCC(=C)C(=O)Cl.C=O: energy change -0.31 ± 0.03 eV  (retro-[2+2] cycloaddition)
→ C=COC/C(C)=C(\Cl)OC=O: energy change -1.13 ± 0.03 eV
→ C#C.C=C(CO)C1(Cl)OCO1: energy change 1.47 ± 0.03 eV  (loss of acetylene)


From C=CCC(C)(N)C(C)=O
→ C=C(N)C(C)=O.C=CC: energy change 0.74 ± 0.03 eV  (loss of propene)
→ C=C1O[C@H](C)C[C@@]1(C)N: energy change -0.10 ± 0.03 eV
→ C[C@@]1(N)C=CC[C@]1(C)O: energy change -0.29 ± 0.03 eV
→ C=CCC(=C)C(C)=O.N: energy change 0.68 ± 0.03 eV  (loss of ammonia)
→ C=CCC(C)(N)C(=C)O: energy change 0.43 ± 0.03 eV  ([1,3] hydrogen shift)
→ C[C@H]1CC(=O)[C@](C)(N)C1: energy change -0.79 ± 0.03 eV


From CCC1OC1=C=S
→ CC/C=C(/[O-])C#[S+]: energy change -0.09 ± 0.02 eV  (ring opening)
→ C/C=C\OC#CS: energy change 0.17 ± 0.02 eV
→ C/C=C/OC#CS: energy change 0.15 ± 0.02 eV
→ C/C=C/C(=O)C=S: energy change -1.80 ± 0.02 eV


From CC(C)CN1C=CNC1
→ CC(C)C[NH+]1C=C[N-]C1: energy change 1.26 ± 0.03 eV  (hydrogen shift)
→ CC(C)CN1[CH-][NH+]=CC1: energy change 1.34 ± 0.03 eV  (hydrogen shift)
→ C=NC/C=N/CC(C)C: energy change 0.21 ± 0.03 eV
→ C[C@H]1C[C@H]2CNCN2C1: energy change -0.63 ± 0.03 eV


From CC(N)O[SiH3].OC/N=C\S
→ C[C@H](N[C@H](S)NCO)O[SiH3]: energy change -0.55 ± 0.03 eV  (addition)


From N#CN/C=C/O.O=C=C1CPN1
→ O/C=C/N=C=N/C(O)=C1\CPN1: energy change -0.98 ± 0.04 eV  (addition)
→ [O-]/C(N=C=N/C=C/O)=C1/CP[NH2+]1: energy change -0.37 ± 0.04 eV  (addition)


From CO/C(Cl)=C1/CP1
→ CC1(C(=O)Cl)CP1: energy change -1.75 ± 0.02 eV  ([1,3] shift of a group)
→ COPCC#CCl: energy change 0.03 ± 0.02 eV


From C[C@H]1C[C@H](C=O)C1=N
→ CC(=C=N)C/C=C\O: energy change 0.58 ± 0.02 eV
→ CC1=C(N)C(C=O)C1: energy change 0.11 ± 0.02 eV  ([1,3] hydrogen shift)